Partners for O=S(=O)(Cl)CCCl: lowest calculated barriers found (gas phase, no zero-point energy; reactants and products apart; closed-shell steps only; ±0.03 eV)

barrier and reaction energy in eV
hydrazine → Cl.NNS(=O)(=O)CCCl   0.88   -0.36
dimethylborane → CB(C)OS(=O)CCCl.Cl   1.02   -1.81
hydroxyborane → O=[SH](Cl)(CCCl)OBO   1.06   0.30
hydroxylamine → Cl.O=S([O-])(=CCCl)[NH2+]O   1.45   1.01
formonitrile oxide → O=S1(Cl)(CCCl)OC=NO1   1.50   0.14
ethanol → CCOS(=O)(=O)CCCl.Cl   1.57   -0.47
phosphaethene → CPOS(=O)(Cl)=CCCl   1.61   0.38
performic acid → O=COOS(=O)(O)(Cl)CCCl   1.67   1.42
hydrogen fluoride → O=S(O)(F)(Cl)CCCl   1.86   1.63
cyclopentadiene → O=S(=O)(Cl)[C@H](CCl)[C@@H]1C=CCC1   2.01   -0.79
isoprene → C=CC(C)(C)OS(=O)(Cl)=CCCl   2.03   1.32
silane → O=[SH](Cl)(CCCl)O[SiH3]   2.07   0.20
1,3-butadiene → C=CC(C)OS(=O)(Cl)=CCCl   2.23   1.24
pyrrole → O=S(O)(Cl)(CCCl)n1cccc1   2.43   1.79
2-methoxybutadiene → COC1=CCOS(=O)(Cl)(CCCl)C1   2.43   1.89